Computed reactions, easiest found (gas phase, no zero-point energy; relative to separate molecules; ±0.03 eV)

From CC(=O)Cc1ccccn1.[SiH4]

| product | barrier (eV) | reaction energy (eV) |
|---|---|---|
| CC(Cc1ccccn1)O[SiH3] | 1.55 | -1.68 |
| CC(=O)CC1=NCC=CC1[SiH3] | 1.81 | 0.03 |
| CC(=O)C[C@@H]1C=C[C@@H]([SiH3])C=N1 | 1.83 | 0.16 |
| CC(=O)CC1=NC([SiH3])C=CC1 | 1.90 | 0.08 |
| CC(=O)CC1([SiH3])C=CCC=N1 | 1.95 | 0.25 |
| CC(=O)CC1=CCC=CN1[SiH3] | 2.28 | -0.38 |
| CC(=O)CC1=CC([SiH3])C=CN1 | 2.64 | 0.01 |
| C[C@@]1(O[SiH3])C[C@]12CC=CC=N2 | 2.95 | 0.07 |

From CC1OCC=C1CN=C=N

| product | barrier (eV) | reaction energy (eV) |
|---|---|---|
| C=C1[C@@H](NC#N)CO[C@@H]1C | 1.42 | -0.16 |
| C[C@@H]1OC[C@H]2C(=N)N3C[C@]123 | 2.24 | 1.06 |
| C=C/C(=C\CO)CN=C=N | 2.94 | 0.52 |
| C[C@@H]1OC[C@H]2C(=N)N=C[C@@H]12 | 2.96 | -0.91 |
| CC1OCC=C1CNC#N | 3.45 | -0.15 |